Calculated relative energies of isomers, kJ/mol (electronic energies, gas phase; best shapes found)

| isomer | energy |
|---|---|
| COC1C=C(C(C)(C)C)C(=O)O1 | 0 |
| COC1=CC(C(C)(C)C)C(=O)O1 | 26 ± 2 |
| COC(=O)CC(=C=O)C(C)(C)C | 38 ± 2 |
| COC(=O)CC1(C=O)CC1(C)C | 46 ± 2 |
| CO/C(O)=C/C(=C=O)C(C)(C)C | 134 ± 2 |

| isomer | energy |
|---|---|
| C/C=C\C(=O)C(=O)c1ccco1 | 0 |
| C=C/C=C(\O)C(=O)c1ccco1 | 1 ± 2 |
| C=CCC(=O)C(=O)c1ccco1 | 10 ± 2 |
| C=CC(C=O)C(=O)c1ccco1 | 21 ± 2 |
| O=C1C[C@H]2COC1=C1OC=C[C@H]12 | 191 ± 2 |

| isomer | energy |
|---|---|
| CC#CCC1=C(C)CC1=O | 0 |
| C=C(C)C(=C=O)CC#CC | 15 ± 2 |
| CC#CC1C(=O)C1=C(C)C | 119 ± 2 |

| isomer | energy |
|---|---|
| CS(=O)(=O)C(=C=O)Cc1ccc(Cl)cc1 | 0 |
| CS(=O)(=O)C(=C=O)/C=C1/C=CC(Cl)=CC1 | 114 ± 4 |
| C=S(=O)(O)C(=C=O)Cc1ccc(Cl)cc1 | 202 ± 4 |
| CS1(=O)=C2CC3(C=CC(Cl)=CC3O1)C2=O | 323 ± 5 |

| isomer | energy |
|---|---|
| CC(=C=O)c1ccco1 | 0 |
| C=C=CC(=O)C(C)=C=O | 88 ± 2 |
| O=C=C1CC12C=CCO2 | 165 ± 2 |

| isomer | energy |
|---|---|
| N#CCC(=O)C(=O)c1cccs1 | 0 |
| N#C/C=C(\O)C(=O)c1cccs1 | 3 ± 4 |
| N#C/C=C(/[O-])C(=O)C1=[S+]C=CC1 | 277 ± 9 |